Computed reactions, easiest found (gas phase, electronic energies; products apart; closed-shell steps only; from a machine-learned potential)

{
 "reactant": "CC[C@H]1P[C@@]1(/C=C\\Br)[C@@H](C)N",
 "reactions_kj_mol": [
  {
   "product": "CC[C@H]1P2[C@H](CBr)[C@]12[C@@H](C)N",
   "barrier": 231,
   "reaction_energy": -29,
   "error": 9
  },
  {
   "product": "CC/C(P)=C(/C=C\\Br)C(C)N",
   "barrier": 240,
   "reaction_energy": 21,
   "error": 9
  },
  {
   "product": "CC=N.CCC[PH]#C/C=C\\Br",
   "barrier": 432,
   "reaction_energy": 280,
   "error": 3
  }
 ]
}